Calculated reactions, lowest barriers found (gas phase, electronic energies; reactants and products apart; machine-learned potential)

# C=C1NC1O.CC/N=N\CF
→ C/C=N/N(CF)[C@]1(C)N[C@H]1O: barrier 36.5 ± 0.8 kcal/mol, ΔE = -48.8 ± 0.8 kcal/mol


# C=C=C(NC)C(C)=C=O
→ C#C/C(NC)=C(/C)C=O: barrier 35.1 ± 0.6 kcal/mol, ΔE = -7.6 ± 0.6 kcal/mol
→ C=C/C(=N/C)C(C)=C=O: barrier 47.6 ± 0.6 kcal/mol, ΔE = -16.0 ± 0.6 kcal/mol
→ C=CC1=C(C)C(=O)N1C: barrier 54.5 ± 0.7 kcal/mol, ΔE = -17.4 ± 0.6 kcal/mol
→ C#CC1(NC)C(C)=C1O: barrier 66.5 ± 0.7 kcal/mol, ΔE = 41.0 ± 0.6 kcal/mol


# COC(C)OC(C)(C)O
→ CC(C)=O.COC(C)O: barrier 44.9 ± 0.4 kcal/mol, ΔE = 7.6 ± 0.4 kcal/mol
→ C=C(C)OC(C)OC.O: barrier 63.8 ± 0.4 kcal/mol, ΔE = 19.9 ± 0.4 kcal/mol
→ C.COC(C)OC(C)=O: barrier 79.1 ± 0.4 kcal/mol, ΔE = -4.3 ± 0.4 kcal/mol
→ CC=O.COC(C)(C)O: barrier 79.6 ± 0.4 kcal/mol, ΔE = 11.2 ± 0.4 kcal/mol


# C=C1SC[C@]2(P)OC[C@H]1O2
→ C=C1SCC(=P)OC1CO: barrier 49.8 ± 0.7 kcal/mol, ΔE = 9.1 ± 0.7 kcal/mol
→ C=C1SCC(=P)OCC1O: barrier 56.0 ± 0.7 kcal/mol, ΔE = 13.8 ± 0.7 kcal/mol
→ C=C1SC=C(P)OC1CO: barrier 64.1 ± 0.7 kcal/mol, ΔE = 6.8 ± 0.7 kcal/mol
→ C=C1SC=C(P)OCC1O: barrier 68.7 ± 0.7 kcal/mol, ΔE = 12.7 ± 0.7 kcal/mol
→ C=C1C=COC(O)(P)CS1: barrier 75.1 ± 0.8 kcal/mol, ΔE = 7.6 ± 0.7 kcal/mol
→ C=C(SC)C1COC(=P)O1: barrier 83.1 ± 0.7 kcal/mol, ΔE = 10.0 ± 0.7 kcal/mol
→ C=C1S[C@@H]2OC[C@H]1O[C@H]2P: barrier 93.8 ± 0.7 kcal/mol, ΔE = 7.4 ± 0.7 kcal/mol


# NC(CCCS)OCP
→ N=CCCCS.OCP: barrier 50.2 ± 0.6 kcal/mol, ΔE = 15.1 ± 0.6 kcal/mol
→ C=CCC(N)OCP.S: barrier 70.6 ± 0.7 kcal/mol, ΔE = 21.2 ± 0.6 kcal/mol
→ N.PCO/C=C/CCS: barrier 77.2 ± 0.6 kcal/mol, ΔE = 19.1 ± 0.6 kcal/mol
→ C=S.CCC(N)OCP: barrier 91.6 ± 0.6 kcal/mol, ΔE = 25.9 ± 0.6 kcal/mol


# C=C1NNC1Cl.CB1CC(=O)C1
→ CB1CC(O)(CC2=NNC2Cl)C1: barrier 18.2 ± 0.8 kcal/mol, ΔE = -21.2 ± 0.8 kcal/mol